Isomers by computed energy, kJ/mol (gas phase, no zero-point energy; best shapes found; ±3 kJ/mol)

isomer,energy
O=N[C@@H]1[C@@H](CCl)CC[C@H]1Cl,0
O=N[C@@H](Cl)[C@@H]1CCC[C@@H]1Cl,9
O/N=C(/Cl)[C@@H]1CC[C@@H]1CCl,25
O=N/C(Cl)=C/CCCCCl,59
O=N[C@@H](Cl)[C@@H]1CC[C@@H]1CCl,98

---

isomer,energy
CC1=C(C)[C@@](O)(F)[C@@H](N)O1,0
C/C(OCN)=C(\C)C(=O)F,32
CC(=O)[C@@H](C)[C@]1(F)O[C@H]1N,70
CC(=O)[C@]1(C)[C@H](N)[C@]1(O)F,99

---

isomer,energy
CC(=O)NCC(O)O,0
CC(=O)OC(O)CN,19
C[C@@]1(O)NC[C@@H](O)O1,54
C=C(O)NCC(O)O,112

---

isomer,energy
C[C@@H]1CN(C)[C@@H](F)C1(C)C,0
C=NC(F)C(C)(C)C(C)C,54
CN1C(F)C(C)(C)C1(C)C,66

---

isomer,energy
C#CC#CC1=NCC1=C,0
C#CC#CC(=C=C)N=C,41
C=C=C1C2=C=C=CCN12,340

---

isomer,energy
[C-]#[N+]C(C)CC(C)(C)N,0
C/C=N\C=C\C(C)(C)N,16
C[C@@H]1N=C[C@@H]1C(C)(C)N,44
C[C@@H]1N[C@@H]2NC(C)(C)[C@@H]21,89